Computed reactions, easiest found (gas phase, no zero-point energy; products apart)

{
  "reactant": "C=NC(=C=C(O)CC)CO",
  "reactions_ev": [
    {
      "product": "CC/C(O)=C1\\CN=C1CO",
      "barrier": 1.31,
      "reaction_energy": -0.75,
      "error": 0.03,
      "type": "ring closure (ring of 4)"
    },
    {
      "product": "C=N/C(=C/C(=O)CC)CO",
      "barrier": 1.88,
      "reaction_energy": -1.19,
      "error": 0.03,
      "type": "[1,3] hydrogen shift"
    },
    {
      "product": "C=NC#CC(O)CC.C=O",
      "barrier": 2.33,
      "reaction_energy": 1.23,
      "error": 0.03,
      "type": "loss of formaldehyde"
    },
    {
      "product": "C=O.CCC(O)=C=C=NC",
      "barrier": 2.43,
      "reaction_energy": 0.86,
      "error": 0.03,
      "type": "loss of formaldehyde"
    },
    {
      "product": "C=N.CCC(=O)C#CCO",
      "barrier": 2.8,
      "reaction_energy": 0.65,
      "error": 0.03
    },
    {
      "product": "CCC/N=C(\\C#CO)CO",
      "barrier": 3.42,
      "reaction_energy": 0.18,
      "error": 0.03,
      "type": "[1,5] shift of a group"
    }
  ]
}

* * *

{
  "reactant": "BrSC1=COC12CCCC2",
  "reactions_ev": [
    {
      "product": "O=CC(SBr)=C1CCCC1",
      "barrier": 0.83,
      "reaction_energy": -0.95,
      "error": 0.03,
      "type": "ring opening"
    },
    {
      "product": "S=C1C(Br)OC12CCCC2",
      "barrier": 1.35,
      "reaction_energy": -0.22,
      "error": 0.09,
      "type": "[1,3] shift of a group"
    }
  ]
}